Lowest calculated barriers found (gas phase, no zero-point energy; reactants and products apart; closed-shell steps only)

product, barrier, reaction energy (kcal/mol)

# C=CC(=C)C.C=COC
COC1CC=C(C)CC1	26.6 ± 0.4	-41.0 ± 0.4
COC1CCC=C(C)C1	27.2 ± 0.4	-41.0 ± 0.4
C=CC(=C)CC(C)OC	39.8 ± 0.4	-20.5 ± 0.4

---

# C=CN(C)C.C=CN(C)C
C=C(C[CH-][NH+](C)C)N(C)C	73.1 ± 0.8	34.4 ± 0.7

---

# CC(=O)CC(CN)CC(=O)O
C[C@@]1(O)C[C@H](CC(=O)O)CN1	32.6 ± 0.8	-3.8 ± 0.8
CC1=CC(CN)CC(O)(O)O1	45.9 ± 0.8	13.8 ± 0.8
CC(=O)NCC(C)CC(=O)O	72.5 ± 0.8	-15.5 ± 0.8
CC(=O)CC(C=C=O)CN.O	78.5 ± 0.8	38.0 ± 0.8
C=C(CN)CC(=O)O.CC=O	79.0 ± 0.8	29.7 ± 0.8
CC(=O)OC(=O)CC(C)CN	82.5 ± 0.8	2.8 ± 0.8
C.NCC(C=C=O)CC(=O)O	89.7 ± 0.8	26.5 ± 0.8
CC(=O)CC(CN)CO.[C-]#[O+]	110.7 ± 0.8	26.3 ± 0.8

---

# CC(=O)CC(CN)[Si](C)(C)C
C=C(O)CC(CN)[Si](C)(C)C	68.7 ± 0.8	9.4 ± 0.8
C.C[Si](C)(C)C1CNC(=O)C1	71.8 ± 0.8	-10.1 ± 0.8
C=[Si](C)C.CC(=O)CCCN	93.5 ± 0.8	50.2 ± 0.8
CC(=O)NCC(C)[Si](C)(C)C	95.1 ± 0.8	-13.8 ± 0.8

---

# C=CCC#N.FB(F)F
N#CCC(CF)B(F)F	39.5 ± 0.6	19.1 ± 0.6
C=CC(C#N)B(F)F.F	68.4 ± 0.6	33.6 ± 0.6

---

# CC(C)/C=C/C(C)C
C=CC.C=CC(C)C	82.4 ± 2.0	25.9 ± 0.3

---

# C=C[Si](C)(C)C.S
C[Si](C)(C)CCS	44.0 ± 0.5	-20.9 ± 0.5
CC(S)[Si](C)(C)C	44.1 ± 0.5	-22.0 ± 0.5
C=C(S)[Si](C)(C)C.[H][H]	96.9 ± 0.5	11.5 ± 0.5

---

# CON(C)[C@@]1(C)C[C@H]1ON
C=N[C@@]1(C)C[C@H]1ON.CO	56.3 ± 0.7	-14.3 ± 0.7